Computed activation energies (gas phase, no zero-point energy; relative to separate molecules; closed-shell steps only)

**C=NC(C)SC(=N)OP**
  C/C=N/CNC(=S)OP   barrier 27.3 ± 0.6 kcal/mol  ([3,3] sigmatropic shift)
  C/C=N/CSC(=N)OP   barrier 44.5 ± 0.7 kcal/mol  ([1,3] shift of a group)
  C=NCCSC(=N)OP   barrier 79.4 ± 0.6 kcal/mol
**CSc1ncccc1CC(=O)O**
  CSc1ncccc1C=C(O)O   barrier 70.0 ± 0.8 kcal/mol  ([1,3] hydrogen shift)
  CSc1ncccc1C.O=C=O   barrier 74.1 ± 0.8 kcal/mol  (loss of carbon dioxide)
  CS[C@@]12N=CC=C[C@H]1CC(=O)O2   barrier 78.8 ± 0.8 kcal/mol
  CS[C@@]12N=CC=CC1=C[C@@H](O)O2   barrier 100.6 ± 0.8 kcal/mol
  C=S.O=C(O)Cc1cccnc1   barrier 117.4 ± 0.8 kcal/mol
**C=C/C=C/OC.CC(=O)OC1=CCC1**
  CO[C@@H]1C=CC[C@@](C)(OC2=CCC2)O1   barrier 29.9 ± 0.6 kcal/mol  ([4+2] cycloaddition)
**C1=C(c2ccco2)CC1.O=[O+][O-]**
  c1coc([C@@]23CC[C@@H]2OOO3)c1   barrier -0.6 ± 1.1 kcal/mol  ([3+2] cycloaddition)
  C1=C(C2=C[C@@H]3OOO[C@@H]3O2)CC1   barrier 2.2 ± 1.1 kcal/mol  ([3+2] cycloaddition)
  C1=C[C@@H]2OOO[C@]2(C2=CCC2)O1   barrier 4.2 ± 1.0 kcal/mol  ([3+2] cycloaddition)
  OOOC1=C(c2ccco2)CC1   barrier 31.0 ± 2.1 kcal/mol  (addition)